Easiest reactions found, calculated (gas phase, no zero-point energy; products apart; closed-shell steps only)

Start: OB(O)C(O)Cl
→ Cl.O=CB(O)O: barrier 1.63 ± 0.02 eV, ΔE 0.59 ± 0.02 eV  (loss of hydrogen chloride)
→ O.OB1OC1Cl: barrier 2.89 ± 0.02 eV, ΔE 2.02 ± 0.02 eV  (loss of water)
→ O=BO.OCCl: barrier 3.29 ± 0.02 eV, ΔE 1.10 ± 0.02 eV
→ O=C(Cl)B(O)O.[H][H]: barrier 3.91 ± 0.02 eV, ΔE 0.78 ± 0.02 eV  (loss of hydrogen)

---

Start: CCC#C/C=C(/C)CC
→ C/C=C(/C)C=C=CCC: barrier 2.40 ± 0.02 eV, ΔE 0.08 ± 0.02 eV  ([1,5] hydrogen shift)
→ CCC#CC1CC1(C)C: barrier 3.71 ± 0.09 eV, ΔE 0.38 ± 0.02 eV

---

Start: CCCN(C)CCN
→ C=CN.CCCNC: barrier 3.04 ± 0.02 eV, ΔE 0.66 ± 0.02 eV
→ C=CN(C)CCC.N: barrier 3.09 ± 0.03 eV, ΔE 0.38 ± 0.02 eV  (loss of ammonia)

---

Start: C/C([SiH3])=C(/N)C(S)Cl
→ C[C@@H]([SiH3])[C@]1(N)S[C@H]1Cl: barrier 1.42 ± 0.03 eV, ΔE -0.01 ± 0.02 eV
→ C/C([SiH3])=C(/N)[CH-][SH+]Cl: barrier 1.56 ± 0.03 eV, ΔE 1.13 ± 0.02 eV  ([1,2] shift of a group)
→ C=C([SiH3])/C(N)=C/S.Cl: barrier 1.72 ± 0.02 eV, ΔE 0.52 ± 0.02 eV  (loss of hydrogen chloride)
→ C=C([SiH3])/C(N)=C/Cl.S: barrier 2.32 ± 0.02 eV, ΔE 0.70 ± 0.02 eV  (loss of hydrogen sulfide)
→ C[C@@H]([SiH3])C(=N)[C@@H](S)Cl: barrier 2.58 ± 0.02 eV, ΔE -0.04 ± 0.02 eV  ([1,3] hydrogen shift)